Computed reactant, transition state and product (gas phase, no zero-point energy; ±0.6 kcal/mol)

[O-]/C=C/c1ccc(C(F)(F)F)cc1 → O/C=[C-]/c1ccc(C(F)(F)F)cc1 ([1,3] hydrogen shift)

19
reactant, positions in Å
C 1.0 -1.3 2.0
C 1.7 -0.7 3.1
O 2.2 -1.2 4.1
C 0.4 -0.6 0.9
C -0.2 -1.4 -0.1
C -0.8 -0.9 -1.2
C -0.8 0.5 -1.4
C -1.4 1.1 -2.6
F -0.8 2.2 -3.1
F -1.5 0.3 -3.6
F -2.7 1.6 -2.3
C -0.1 1.3 -0.5
C 0.4 0.8 0.6
H 0.9 -2.4 2.1
H 1.7 0.4 3.0
H -0.3 -2.5 0.0
H -1.3 -1.5 -2.0
H -0.1 2.4 -0.6
H 0.9 1.4 1.4

19
transition state, 63.5 kcal/mol above the reactant
C 1.0 -1.2 2.0
C 1.6 -0.6 3.0
O 2.0 -1.5 3.9
C 0.4 -0.6 0.8
C -0.2 -1.4 -0.2
C -0.8 -0.8 -1.3
C -0.8 0.5 -1.5
C -1.5 1.1 -2.7
F -0.8 2.2 -3.1
F -1.6 0.3 -3.7
F -2.7 1.6 -2.4
C -0.2 1.3 -0.5
C 0.4 0.8 0.6
H 1.5 -2.2 3.0
H 1.9 0.4 3.2
H -0.3 -2.5 -0.0
H -1.3 -1.5 -2.0
H -0.1 2.4 -0.7
H 0.9 1.4 1.3

19
product, +44.9 kcal/mol relative to the reactant
C 0.9 -1.4 1.9
C 1.5 -0.7 2.8
O 2.1 -1.4 3.9
C 0.4 -0.7 0.8
C -0.3 -1.4 -0.3
C -0.9 -0.8 -1.4
C -0.8 0.6 -1.5
C -1.4 1.3 -2.7
F -0.8 2.4 -3.1
F -1.6 0.5 -3.7
F -2.7 1.7 -2.4
C -0.2 1.3 -0.5
C 0.4 0.7 0.6
H 1.9 -2.3 3.8
H 1.7 0.3 2.9
H -0.4 -2.5 -0.1
H -1.4 -1.4 -2.1
H -0.1 2.4 -0.6
H 0.9 1.3 1.3

Bond lengths, start to saddle to product (Å; atoms in order): C1–H14 1.08, 1.51, 2.28; O3–H14 2.64, 1.26, 0.97


CC1(CO)CN=C1N → C=O.CC1=C(N)NC1 (loss of formaldehyde)

18
reactant, positions in Å
C -1.0 -1.3 -0.8
C -0.1 -0.1 -0.4
C 1.3 -0.5 -0.5
O 2.2 0.5 -0.3
C -0.5 1.3 -1.0
N -0.7 1.8 0.5
C -0.4 0.6 0.9
N -0.5 0.1 2.2
H -0.9 -2.2 -0.1
H -2.1 -1.0 -0.6
H -0.9 -1.6 -1.8
H 1.5 -1.4 0.1
H 1.5 -0.8 -1.6
H 1.8 1.1 0.4
H -1.4 1.3 -1.5
H 0.3 1.8 -1.5
H -0.5 0.8 2.9
H 0.1 -0.7 2.4

18
transition state, 37.1 kcal/mol above the reactant
C -0.9 -1.5 -0.9
C -0.3 -0.2 -0.4
C 1.5 -0.3 -0.4
O 2.1 0.8 -0.1
C -0.4 1.2 -1.0
N -0.2 1.7 0.4
C -0.4 0.5 0.9
N -0.4 0.1 2.1
H -0.7 -2.3 -0.2
H -2.0 -1.4 -0.9
H -0.5 -1.7 -1.8
H 1.6 -1.2 0.3
H 1.6 -0.7 -1.4
H 0.9 1.8 0.4
H -1.4 1.5 -1.3
H 0.3 1.5 -1.7
H -0.2 0.7 2.9
H -0.4 -0.9 2.4

18
product, +28.9 kcal/mol relative to the reactant
C -1.3 -1.5 -0.9
C -0.7 -0.2 -0.4
C 2.1 -0.2 -0.3
O 2.4 0.9 -0.1
C -0.6 1.2 -1.0
N -0.3 1.7 0.4
C -0.5 0.4 0.8
N -0.4 -0.1 2.1
H -1.2 -2.2 -0.1
H -2.3 -1.4 -1.2
H -0.7 -1.8 -1.7
H 2.0 -1.0 0.4
H 1.9 -0.6 -1.4
H 0.6 2.1 0.5
H -1.5 1.7 -1.4
H 0.2 1.4 -1.6
H 0.2 0.5 2.7
H -0.2 -1.0 2.3

Changing bonds at start, saddle and product (Å; atoms numbered as listed): C2–C3 1.52, 1.84, 2.83; O4–H14 0.96, 1.67, 2.29; N6–H14 2.57, 1.08, 1.02


CCCN(C)C(F)=S → C/N=C(\F)S.C=CC (loss of propene)

18
reactant, positions in Å
C 0.0 -1.9 -0.5
C 0.3 -0.7 -1.4
C -0.5 0.6 -0.8
N -0.0 0.9 0.5
C -0.8 0.5 1.7
C 1.1 1.7 0.6
F 1.3 2.0 1.9
S 2.1 2.3 -0.5
H 0.4 -1.8 0.5
H -1.0 -2.2 -0.5
H 0.5 -2.8 -0.9
H -0.1 -0.8 -2.4
H 1.3 -0.4 -1.4
H -1.5 0.4 -0.8
H -0.3 1.4 -1.5
H -0.1 -0.0 2.4
H -1.2 1.4 2.2
H -1.6 -0.1 1.3

18
transition state, 55.9 kcal/mol above the reactant
C 0.8 -2.1 -0.7
C 0.2 -0.9 -1.3
C -0.9 -0.2 -0.8
N -0.3 1.4 0.4
C -1.3 1.6 1.5
C 1.0 1.4 0.7
F 1.3 1.6 2.0
S 2.2 1.2 -0.4
H 0.7 -2.0 0.4
H 0.2 -3.0 -1.0
H 1.8 -2.3 -0.9
H 0.3 -0.8 -2.4
H 1.1 0.0 -1.1
H -1.3 -0.6 0.1
H -1.5 0.4 -1.4
H -1.1 0.8 2.3
H -1.2 2.5 2.0
H -2.3 1.4 1.1

18
product, +28.7 kcal/mol relative to the reactant
C 0.8 -2.3 -1.4
C -0.0 -1.4 -2.2
C -0.9 -0.5 -1.7
N -0.4 1.4 1.4
C -1.2 1.9 2.5
C 0.8 1.4 1.5
F 1.5 1.9 2.5
S 2.0 0.8 0.3
H 0.5 -2.2 -0.4
H 0.6 -3.3 -1.7
H 1.8 -2.1 -1.5
H 0.2 -1.4 -3.3
H 1.1 0.5 -0.6
H -1.2 -0.5 -0.7
H -1.5 0.1 -2.4
H -1.0 1.3 3.4
H -0.9 2.9 2.7
H -2.2 1.8 2.2

Changing bonds at start, saddle and product (Å; atoms numbered as listed): C2–H13 1.09, 1.32, 2.68; C3–N4 1.46, 2.15, 3.67; S8–H13 2.99, 1.66, 1.34